Calculated reactions, lowest barriers found (electronic energies, gas phase; products apart, ions in contact; from a machine-learned potential)

{"reactant": "N=C([O-])CS", "reactions_ev": [{"product": "NC(=O)C[S-]", "barrier": 0.05, "reaction_energy": -0.61, "error": 0.02, "type": "[1,4] hydrogen shift"}, {"product": "O=C1CN1.[SH-]", "barrier": 2.14, "reaction_energy": 1.29, "error": 0.02}, {"product": "N/C([O-])=C/S", "barrier": 2.21, "reaction_energy": 0.52, "error": 0.02, "type": "[1,3] hydrogen shift"}, {"product": "[NH-]/C(O)=C\\S", "barrier": 2.28, "reaction_energy": 1.24, "error": 0.02, "type": "[1,3] hydrogen shift"}]}


{"reactant": "CC[C@H](Br)O[C@@](C)(O)CO", "reactions_ev": [{"product": "Br.C/C=C/OC(C)(O)CO", "barrier": 1.17, "reaction_energy": 0.98, "error": 0.03, "type": "loss of hydrogen bromide"}, {"product": "CC(=O)CO.CCC(O)Br", "barrier": 2.04, "reaction_energy": 0.41, "error": 0.03}, {"product": "C=C(CO)OC(Br)CC.O", "barrier": 3.1, "reaction_energy": 1.11, "error": 0.03, "type": "loss of water"}, {"product": "CCC(Br)O/C(C)=C/O.O", "barrier": 3.15, "reaction_energy": 0.91, "error": 0.03, "type": "loss of water"}, {"product": "C.CCC(Br)OC(=O)CO", "barrier": 3.5, "reaction_energy": 0.01, "error": 0.03, "type": "loss of methane"}]}


{"reactant": "O=C(CCl)C1=C(F)OCN1", "reactions_ev": [{"product": "C=[NH+]/C(C(=O)CCl)=C(\\[O-])F", "barrier": 0.46, "reaction_energy": -0.67, "error": 0.03, "type": "ring opening"}, {"product": "FC12OCNC1=C(CCl)O2", "barrier": 1.87, "reaction_energy": 1.42, "error": 0.03, "type": "ring closure (ring of 4)"}, {"product": "[O-]/C(CCl)=C1\\[NH+]=COC1F", "barrier": 2.67, "reaction_energy": 0.1, "error": 0.03, "type": "hydrogen shift"}]}


{"reactant": "CC1=CC(C)CC(=O)OC1=O", "reactions_ev": [{"product": "CC(=C=O)[C@H]1OC(=O)C[C@H]1C", "barrier": 2.27, "reaction_energy": 0.54, "error": 0.02, "type": "[3,3] sigmatropic shift"}, {"product": "C/C(=C/C(C)C=C=O)C(=O)O", "barrier": 2.53, "reaction_energy": 0.85, "error": 0.02}, {"product": "CC(=C=O)/C=C(/C)CC(=O)O", "barrier": 2.65, "reaction_energy": 0.71, "error": 0.02}, {"product": "C[C@H]1CC(=O)OC(O)=C2C[C@H]21", "barrier": 3.14, "reaction_energy": 1.72, "error": 0.09}, {"product": "CC1=CC(C)=C(O)OC(=O)C1", "barrier": 3.65, "reaction_energy": 0.41, "error": 0.09, "type": "[1,5] hydrogen shift"}]}


{"reactant": "CCC1=C(C)C(C)=CCNC1", "reactions_ev": [{"product": "CCC1=CNCCC(C)=C1C", "barrier": 1.53, "reaction_energy": -0.23, "error": 0.04, "type": "[1,5] hydrogen shift"}, {"product": "CCC1=C2NCC2C(C)=C1C.[H][H]", "barrier": 4.71, "reaction_energy": 2.03, "error": 0.09, "type": "loss of hydrogen"}]}


{"reactant": "C=C/C(=C/C=S)CO", "reactions_ev": [{"product": "C=CC(/C=C\\S)=C/O", "barrier": 1.04, "reaction_energy": -0.22, "error": 0.02, "type": "[1,5] hydrogen shift"}, {"product": "C=CC1(/C=C\\S)CO1", "barrier": 1.52, "reaction_energy": 0.7, "error": 0.02}, {"product": "OCC1=CCC1C=S", "barrier": 1.73, "reaction_energy": 0.53, "error": 0.03, "type": "ring closure (ring of 4)"}, {"product": "C=O.CC=C=CC=S", "barrier": 2.59, "reaction_energy": 1.35, "error": 0.02, "type": "loss of formaldehyde"}, {"product": "C=CC1=CCSOC1", "barrier": 2.71, "reaction_energy": 0.04, "error": 0.03}, {"product": "C=CC(=C)/C=C\\SO", "barrier": 2.87, "reaction_energy": 0.42, "error": 0.09, "type": "[1,5] shift of a group"}]}